Calculated reaction energies (gas phase, no zero-point energy; products apart; closed-shell steps only; machine-learned potential, ±0.6 kcal/mol)

From C/C=C(/F)C(C)NC
  CC=C=C(C)NC.F   reaction energy 19.5 kcal/mol
  CC[C@@]1(F)[C@H](C)N1C   reaction energy 4.0 kcal/mol